Loss of acetylene: 4 computed examples (gas phase, no zero-point energy; products apart; closed-shell steps only; from a machine-learned potential, ±0.7 kcal/mol)

reaction energy in kcal/mol
C=C=C(F)SC(=O)OC=C → C#C.C=C=C(F)SC(=O)O: +29.5
C=C[C@](C)(CC)/N=C/[C@@H](C)N → C#C.CC/C(C)=N/CC(C)N: +35.7
C=CC/C(Cl)=C\CC → C#C.C=C(Cl)CCC: +37.5
C=CC(Cl)/C(C)=C(/O)CC → C#C.CCC(O)/C(C)=C/Cl: +41.8